Easiest reactions found, calculated (gas phase, no zero-point energy; products apart; machine-learned potential)

{"reactant": "C1=CC(c2ccco2)C=C1", "reactions_ev": [{"product": "C1=CCC(c2ccco2)=C1", "barrier": 1.11, "reaction_energy": -0.31, "error": 0.02, "type": "[1,5] hydrogen shift"}, {"product": "C1=C[C@@H]2[C@@H]3C=C[C@H]4[C@@H]3[C@@]24O1", "barrier": 3.24, "reaction_energy": 2.88, "error": 0.02}, {"product": "C=C=CC(=O)C1C=CC=C1", "barrier": 4.02, "reaction_energy": 1.14, "error": 0.02}]}

* * *

{"reactant": "COC1C=CC=C1", "reactions_ev": [{"product": "COC1=CC=CC1", "barrier": 1.15, "reaction_energy": -0.39, "error": 0.01, "type": "[1,5] hydrogen shift"}, {"product": "C1=CCC=C1.C=O", "barrier": 2.12, "reaction_energy": 0.24, "error": 0.02, "type": "loss of formaldehyde"}, {"product": "C1=C[C@@H]2C[C@H]1CO2", "barrier": 2.41, "reaction_energy": -0.37, "error": 0.09}]}

* * *

{"reactant": "C=C(C)C1C=CC=C1", "reactions_ev": [{"product": "C=C(C)C1=CC=CC1", "barrier": 1.1, "reaction_energy": -0.29, "error": 0.01, "type": "[1,5] hydrogen shift"}, {"product": "C[C@@]12C[C@H]3C=C[C@@H]1[C@H]32", "barrier": 2.24, "reaction_energy": 0.83, "error": 0.02}, {"product": "C1=CCC=C1.C=C=C", "barrier": 2.97, "reaction_energy": 1.61, "error": 0.02}]}

* * *

{"reactant": "OCC1C=CC=C1", "reactions_ev": [{"product": "OCC1=CC=CC1", "barrier": 1.2, "reaction_energy": -0.09, "error": 0.01, "type": "[1,5] hydrogen shift"}, {"product": "C1=CCC=C1.C=O", "barrier": 1.89, "reaction_energy": 0.81, "error": 0.01, "type": "loss of formaldehyde"}, {"product": "C=C1C=CC=C1.O", "barrier": 2.48, "reaction_energy": 0.26, "error": 0.01, "type": "loss of water"}, {"product": "C1=C[C@@H]2CO[C@@H]2C1", "barrier": 3.22, "reaction_energy": 0.43, "error": 0.01}]}

* * *

{"reactant": "N#CCC1C=CC=C1", "reactions_ev": [{"product": "N#CCC1=CC=CC1", "barrier": 1.27, "reaction_energy": -0.08, "error": 0.02, "type": "[1,5] hydrogen shift"}, {"product": "C=C=NC1C=CC=C1", "barrier": 2.32, "reaction_energy": 1.48, "error": 0.03, "type": "[3,3] sigmatropic shift"}, {"product": "N#C[C@@H]1[C@@H]2C=CC[C@H]12", "barrier": 2.95, "reaction_energy": 0.35, "error": 0.03}]}

* * *

{"reactant": "CS(=O)C1C=CC=C1", "reactions_ev": [{"product": "CS(=O)C1=CC=CC1", "barrier": 1.42, "reaction_energy": 0.02, "error": 0.02, "type": "[1,5] hydrogen shift"}, {"product": "C[S+](O)[c-]1cccc1", "barrier": 1.82, "reaction_energy": 0.58, "error": 0.03, "type": "[1,3] hydrogen shift"}, {"product": "[CH2-][S+](O)C1C=CC=C1", "barrier": 2.17, "reaction_energy": 1.27, "error": 0.02, "type": "[1,3] hydrogen shift"}, {"product": "CS/C=C\\C=C/C=O", "barrier": 3.02, "reaction_energy": -0.32, "error": 0.02}]}

* * *

{"reactant": "CC(=O)CC1C=CC=C1", "reactions_ev": [{"product": "CC(=O)CC1=CC=CC1", "barrier": 1.27, "reaction_energy": -0.08, "error": 0.02, "type": "[1,5] hydrogen shift"}, {"product": "C=C1C[C@@H]2C=CC[C@@H]2O1", "barrier": 2.71, "reaction_energy": 0.13, "error": 0.02}, {"product": "CC(=O)[C@@H]1[C@H]2C=CC[C@H]21", "barrier": 2.78, "reaction_energy": 0.25, "error": 0.02}, {"product": "C/C(O)=C/C1C=CC=C1", "barrier": 3.16, "reaction_energy": 0.48, "error": 0.02, "type": "[1,3] hydrogen shift"}, {"product": "O=C1C[C@@H]2CC=C[C@@H]2C1", "barrier": 3.87, "reaction_energy": -0.55, "error": 0.02}]}

* * *

{"reactant": "N#Cc1ccc(C2C=CC=C2)cc1", "reactions_ev": [{"product": "N#Cc1ccc(C2=CC=CC2)cc1", "barrier": 1.19, "reaction_energy": -0.25, "error": 0.04, "type": "[1,5] hydrogen shift"}, {"product": "N#CC1=C[C@@H]2[C@@H]3C=C[C@H]4[C@@H]3[C@@]24C=C1", "barrier": 2.94, "reaction_energy": 2.56, "error": 0.04}]}